Computed reactions, easiest found (gas phase, electronic energies; relative to separate molecules; machine-learned potential, ±0.04 eV)

From CC(Br)C(=O)Br.N#C[Si](O)(F)Cl
→ C/C(Br)=C(/Br)OC(=N)[Si](O)(F)Cl: ΔE 0.85 eV   barrier 1.66 eV  (addition)
→ C[C@@H](Br)[C@](O)(Br)O[Si@@](F)(Cl)C#N: ΔE -0.14 eV   barrier 1.78 eV  (addition)